Calculated reaction energies (gas phase, electronic energies; relative to separate molecules; ±3 kJ/mol)

reactant: C=CC/[CH:1]=[CH:2]\CCl.C[N+](=[CH2:3])[O-:4]
product: C=CC[C@@H:1]1[C@H:2](CCl)[O:4]N(C)[CH2:3]1
bonds: formed C1–C3, C2–O4
reaction energy: -126 kJ/mol

reactant: C=CC/C=C\[CH2:1]Cl.C[N+](=[CH2:2])[O-:3]
product: C=CC/C=C\[CH:1](Cl)[CH2:2]N(C)[OH:3]
bonds: broken C1–H4; formed C1–C2, H4–O3
reaction energy: -95 kJ/mol